[R]C(C)N=O ([1,2] hydrogen shift): computed barriers against R (gas phase, electronic energies; lowest routes found; ±0.4 kcal/mol)

R = 2-thienyl: CC(N=O)c1cccs1 → C/C(=[NH+]/[O-])c1cccs1

R,barrier / kcal/mol,reaction energy / kcal/mol
2-furyl,41.5,-12.5
methoxy,41.5,-5.5
2-thienyl,42.0,-13.7
amino,42.7,-12.8
vinyl,44.0,-11.8
methyl,44.8,-7.2
carbamoyl,45.2,-11.7
dimethylamino,45.5,-7.5
isopropenyl,45.7,-9.1
hydroxymethyl,47.5,-9.1
cyano,49.5,-6.7